Loss of hydrogen chloride, calculated barrier and reaction energy (electronic energies, gas phase; relative to the pair in contact; products in contact; closed-shell steps only; machine-learned potential)

(barrier, reaction energy; kcal/mol)
CN(C)CCCl.[Cl-] → C=CN(C)C.Cl.[Cl-]: 27.5 ± 0.5, +8.9 ± 0.5
FCCCl.[Br-] → C=CF.Cl.[Br-]: 51.5 ± 0.4, +5.6 ± 0.4
CCCl.[Br-] → C=C.Cl.[Br-]: 46.8 ± 0.3, +10.4 ± 0.3
CSCCCl.[BH4-] → B.Cl.[CH2-]CSC: 56.4 ± 2.0, +53.0 ± 2.0
CC(Cl)C(F)(F)F.[Br-] → C=CC(F)(F)F.Cl.[Br-]: 39.5 ± 0.6, +5.7 ± 0.6
ClCCc1ccncc1.[Cl-] → C=Cc1ccncc1.Cl.[Cl-]: 29.3 ± 0.7, +3.1 ± 0.7
OB(O)CCCl.[Cl-] → C=CB(O)O.Cl.[Cl-]: 27.2 ± 0.5, +2.1 ± 0.5
CC(Cl)[N+](=O)[O-].[Br-] → C=C[N+](=O)[O-].Cl.[Br-]: 35.5 ± 0.5, +2.8 ± 0.5
C=[OH+].CC(Cl)c1ccc(C(F)(F)F)cc1 → C=O.C[CH+]c1ccc(C(F)(F)F)cc1.Cl: 5.1 ± 1.1, +3.1 ± 1.1
OCCCCl.[Br-] → C=CCO.Cl.[Br-]: 37.7 ± 0.4, +5.9 ± 0.4